Computed activation energies (electronic energies, gas phase; relative to separate molecules; closed-shell steps only)

reaction, barrier (kJ/mol)
C=C=NC[SiH3].C[C@@H](P)[C@@H]1NO1>>C/C(=N/C[SiH3])P[C@H](C)[C@@H]1NO1  168 ± 3
C1=CC2OCC=C1O2>>C=CC(=O)/C=C\C=O  87 ± 1
C1=CC2OCC=C1O2>>c1coc(C2CO2)c1  134 ± 1
C1=CC2OCC=C1O2>>C1=CC2=CCC(O1)O2  202 ± 1
C1=CC2OCC=C1O2>>C1=C2O[C@@H]3OC[C@H]2[C@H]13  251 ± 8
C=C(CCl)C1(C)CCO1>>C=C(C)C(=C)CCl.C=O  228 ± 9
C=C(CCl)C1(C)CCO1>>C=C(CCl)C(=C)CCO  262 ± 3
C=C(CCl)C1(C)CCO1>>C=C.C=C(CCl)C(C)=O  268 ± 3
C=CC1=C(F)CC(=O)O1>>C=CC(=O)C(=C)F.[C-]#[O+]  229 ± 3
C=CC1=C(F)CC(=O)O1>>O=C1CC2(F)CC=C2O1  233 ± 3
C=CC1=C(F)CC(=O)O1>>C=CC(=O)C(F)C=C=O  259 ± 3
C=CC1=C(F)CC(=O)O1>>C=CC(=O)/C(F)=C\C=O  262 ± 3
C=CC1=C(F)CC(=O)O1>>C/C=C1\OC(=O)C=C1F  323 ± 3
C=CC1=C(F)CC(=O)O1>>C=C/C(O)=C(\F)C=C=O  333 ± 3
C=CC1=C(F)CC(=O)O1>>C/C=C1/OC(=O)C=C1F  344 ± 3
C=C(C)C=O.C=N/N=C/CO>>C=NNC(CO)CC(=C)C=O  122 ± 3
C=C(C)C=O.C=N/N=C/CO>>C=NN(/C=C\O)C(O)C(=C)C  156 ± 3
C/C=C(\Cl)S/C(C)=C/C>>C=C1S[C@@](Cl)(CC)[C@H]1C  234 ± 9
C/C=C(\Cl)S/C(C)=C/C>>C=C[C-](Cl)/[S+]=C(/C)CC  238 ± 3
C/C=C(\Cl)S/C(C)=C/C>>CC#CC.CCC(=S)Cl  238 ± 3
C/C=C(\Cl)S/C(C)=C/C>>C=C=CC.CCC(=S)Cl  242 ± 3
C/C=C(\Cl)S/C(C)=C/C>>C=C[C@@]1(Cl)S[C@@]1(C)CC  250 ± 3
C=CC[C@@](C)(C=O)[C@H](O)F>>C=CCC(C)(C=O)C=O.F  198 ± 3
C=CC[C@@](C)(C=O)[C@H](O)F>>C[C@@]1(C=O)CCCO[C@@H]1F  296 ± 3
C=CC[C@@](C)(C=O)[C@H](O)F>>C=CCC(C)C=O.O=CF  373 ± 3
C[C@@H]1C=C(CN)[C@@H](C)C1>>C.CC1=CC(CN)=CC1  330 ± 3
C[C@@H]1C=C(CN)[C@@H](C)C1>>C=C1C=C(C)CC1C.N  344 ± 3
C[C@@H]1C=C(CN)[C@@H](C)C1>>C[C@H]1C[C@@H]2C[C@@H]2[C@H]1CN  359 ± 3
C[C@@H]1C=C(CN)[C@@H](C)C1>>C=N.C[C@@H]1C=C[C@@H](C)C1  448 ± 3
CO[C]Cc1ccc(Cl)cc1>>Clc1ccc(CC2CO2)cc1  163 ± 3
CO[C]Cc1ccc(Cl)cc1>>CO[C]C=C1C=CC(Cl)C=C1  444 ± 3
CO[C]Cc1ccc(Cl)cc1>>C=C1CC=C(Cl)[C@@H]2C[C@H]12.[C-]#[O+]  446 ± 3
O[C@@H]1C[C@H](F)OCC1=S>>F[C@H]1C[C@H]2O[C@@]2(S)CO1  209 ± 3
O[C@@H]1C[C@H](F)OCC1=S>>F.OC1C=COCC1=S  241 ± 3
O[C@@H]1C[C@H](F)OCC1=S>>C=C(S)C(O)CC(=O)F  271 ± 3
O[C@@H]1C[C@H](F)OCC1=S>>FC1C=CC(=S)CO1.O  304 ± 3
O[C@@H]1C[C@H](F)OCC1=S>>OCC(=S)C(O)/C=C\F  354 ± 3
O[C@@H]1C[C@H](F)OCC1=S>>OCC(=S)C(O)/C=C/F  365 ± 3
O[C@@H]1C[C@H](F)OCC1=S>>CC(F)OCC(=S)C=O  400 ± 3
O[C@@H]1C[C@H](F)OCC1=S>>O=CC(=S)C(O)CCF  405 ± 9
CP1C[C@@H](S)[C@H]1F>>CP(C)C(F)C=S  307 ± 2
CP1C[C@@H](S)[C@H]1F>>C[C@H]1SP(C)[C@@H]1F  330 ± 2
CP1C[C@@H](S)[C@H]1F>>C/P=C(\F)C(C)S  338 ± 9
CP1C[C@@H](S)[C@H]1F>>C#P(C)CC=S.F  381 ± 2
CC#CC(C)(CS)NN>>C=S.CC=C=C(C)NN  194 ± 3
CC#CC(C)(CS)NN>>CC=C=C(C)CS.N=N  222 ± 3
CC#CC(C)(CS)NN>>CC1=CC(C)(NN)CS1  265 ± 3
CC#CC(C)(CS)NN>>C=S.CC#CC(C)NN  310 ± 3
CC#CC(C)(CS)NN>>C/C=C1/NNC1(C)CS  321 ± 3